Calculated relative energies of isomers, eV (gas phase, electronic energies; best shapes found; from a machine-learned potential, ±0.03 eV)

isomer,energy
C=NC1CSC1=O,0.00
O=C=C/N=C/CS,0.63
O=C1C=NC1CS,0.69
O[C@]12C=N[C@H]1CS2,1.04
O=C1C=[NH+]C1C[S-],2.00

isomer,energy
BCC(C)CC#CCBr,0.00
BC(Br)C#CCC(C)C,0.10
CC(C)C/C=C1\BC1Br,0.25

isomer,energy
C=C[C@@H]1B(O)C[C@@H](C)[Si@H]1O,0.00
C[C@@]1(O)CB2OCC[C@H]2[SiH2]1,1.72
CC1(O)CB(O)CC=C[SiH2]1,1.76
C=CC([SiH2]C(C)=O)B(C)O,1.87
C=C[C@H]1[SiH2][C@](C)(O)CB1O,1.90
C[C@H]1[C@@H]2B(O)C[C@@](C)(O)[Si@H]12,2.13

isomer,energy
CB1C(Cl)=CCN1C,0.00
C=C=C(Cl)B(C)NC,1.04
CNB(C)C1=C(Cl)C1,1.86
C=C/C(Cl)=[B-](/C)[NH+]=C,1.94

isomer,energy
C[C@H]1CCO[C@]1(CO)N(C)C,0.00
CN(C)[C@@H]1CCO[C@]1(C)CO,0.05
CCCCO/C(=C/O)N(C)C,0.75

isomer,energy
CCP(=N)(O)CCO,0.00
CCP(CCO)NO,2.81
CC[PH]1(CCO)NO1,3.37